Lowest calculated barriers found (gas phase, electronic energies; products apart; closed-shell steps only; from a machine-learned potential)

From CC/C(=N\C)C(C)(N)S
1. CC/C(=[NH+]\C)C(C)(N)[S-]; barrier 11 ± 1 kcal/mol; ΔE = 11 ± 1 kcal/mol  ([1,4] hydrogen shift)
2. CC/C(=N\C)C(C)([NH3+])[S-]; barrier 26 ± 1 kcal/mol; ΔE = 13 ± 1 kcal/mol  ([1,3] hydrogen shift)
3. C=N/C(CC)=C(/C)N.S; barrier 50 ± 1 kcal/mol; ΔE = 16 ± 1 kcal/mol  (loss of hydrogen sulfide)

From C[C@H](F)[C@H]1C[C@@H]1Cl
1. C=C[C@@H](Cl)[C@H](C)F; barrier 56 ± 2 kcal/mol; ΔE = -6 ± 1 kcal/mol
2. C=C[C@H]1C[C@@H]1Cl.F; barrier 61 ± 1 kcal/mol; ΔE = 17 ± 1 kcal/mol  (loss of hydrogen fluoride)
3. C/C=C1/CC1Cl.F; barrier 70 ± 1 kcal/mol; ΔE = 25 ± 1 kcal/mol  (loss of hydrogen fluoride)
4. CC(F)/C=C/CCl; barrier 72 ± 2 kcal/mol; ΔE = -6 ± 1 kcal/mol
5. C/C(Cl)=C/C(C)F; barrier 73 ± 2 kcal/mol; ΔE = -10 ± 1 kcal/mol
6. C[C@@H]1[C@@H](F)C[C@@H]1Cl; barrier 76 ± 1 kcal/mol; ΔE = -5 ± 1 kcal/mol
7. CC(F)C1C=C1.Cl; barrier 81 ± 1 kcal/mol; ΔE = 43 ± 1 kcal/mol  (loss of hydrogen chloride)
8. CC(F)C1=CC1.Cl; barrier 81 ± 1 kcal/mol; ΔE = 43 ± 1 kcal/mol  (loss of hydrogen chloride)

From CO[C@H]1[C@H](O)P(C)[C@@]1(C)O
1. C=C1[C@@H](OC)[C@H](O)P1C.O; barrier 72 ± 1 kcal/mol; ΔE = 16 ± 1 kcal/mol  (loss of water)
2. COC1=CP(C)C1(C)O.O; barrier 74 ± 1 kcal/mol; ΔE = 6 ± 1 kcal/mol  (loss of water)